Computed reactions and their energies (electronic energies, gas phase; products apart; closed-shell steps only; machine-learned potential, ±0.5 kcal/mol)

Start: COC(=O)C(Cl)(OC)OO
  CO[C@]1(O)OO[C@]1(Cl)OC   ΔE 18 kcal/mol
  COC(=O)C(=O)OC.OCl   ΔE -21 kcal/mol
  CO.COC1(Cl)OOC1=O   ΔE 26 kcal/mol
  C=O.CO/C(O)=C(/Cl)OO   ΔE 43 kcal/mol
Start: CC[C@H](C)[C@@H](C)CC=N
  C/C=C(\C)CC.C=CN   ΔE 23 kcal/mol
Start: C=NC1C=COC1
  C#N.C1=CCOC1   ΔE 6 kcal/mol
  C=N[C@H]1C[C@H]1C=O   ΔE 4 kcal/mol
  C=N/C(C)=C/C=O   ΔE -7 kcal/mol
  C1O[C@H]2CN3[C@H]2[C@H]13   ΔE 22 kcal/mol
  C=COC[C]N=C   ΔE 41 kcal/mol
  C=N[C-]1C=C[OH+]C1   ΔE 73 kcal/mol
Start: CC1=C(C(C)N)C(Br)=CC1
  C[C@H](N)C1=C(Br)C=C[C@H]1C   ΔE 1 kcal/mol
  CC1=CCC(Br)=C1C(C)N   ΔE -1 kcal/mol
  CC1=CC(Br)=CC1.CC=N   ΔE 20 kcal/mol
Start: CC1(C)CC=C1O
  C=CC(O)=C(C)C   ΔE -7 kcal/mol
  CC1(C)CCC1=O   ΔE -15 kcal/mol
  CC(C)CC=C=O   ΔE -10 kcal/mol
  C[C@]12CC[C@@]1(O)C2   ΔE 10 kcal/mol
  C.CC1=CC=C1O   ΔE 56 kcal/mol
Start: CCC/C=C/P
  CCCC1CP1   ΔE -4 kcal/mol
  CCCCC=P   ΔE 0 kcal/mol
  C=C.C=CCP   ΔE 27 kcal/mol
  PCC1CCC1   ΔE 4 kcal/mol
Start: C=NOC(C)(O)CCC
  C=[NH+][O-].CCCC(C)=O   ΔE 22 kcal/mol
  CCCC(C)=O.CN=O   ΔE 24 kcal/mol
  CC/C=C(/C)O.CN=O   ΔE 35 kcal/mol
  C=C(O)CCC.CN=O   ΔE 36 kcal/mol
Start: C=C=C=NCS
  C=CC#N.C=S   ΔE -18 kcal/mol
  C=C=C=[NH+]C[S-]   ΔE 30 kcal/mol
  C=C=C(S)N=C   ΔE -8 kcal/mol